Loss of acetaldehyde: 6 computed examples (gas phase, no zero-point energy; products apart; closed-shell steps only; machine-learned potential)

(reaction energy, barrier; kcal/mol)
CC(O)P1NO1 | CC=O.N1OP1 | 21.5 ± 0.4 | 75.9 ± 0.4
BN[C@H](C)C[C@H](C)O | BNC(C)C.CC=O | 12.9 ± 0.6 | 91.5 ± 0.6
C=C(O)C(NO)OCC | C/C(O)=C/NO.CC=O | 6.9 ± 0.6 | 54.5 ± 0.7
C=C(C[SiH3])OCC | C=CC[SiH3].CC=O | 12.0 ± 0.5 | 103.9 ± 2.1
C=C(CC)C(=C)C(C)O | C=C=C(C)CC.CC=O | 25.5 ± 0.4 | 56.0 ± 0.4
C=C(CC)C(=C)C(C)O | C=CC(=C)CC.CC=O | 13.2 ± 0.4 | 88.3 ± 0.4